Calculated reactions, lowest barriers found (gas phase, electronic energies; reactants and products apart; closed-shell steps only; from a machine-learned potential)

reactant: CC1[SiH2]C1=N.N/C=C/ON
product: CC(C=N)[SiH2]N/C=C/ON
barrier: 51 ± 3 kJ/mol
reaction energy: -270 ± 3 kJ/mol

reactant: CC1[SiH2]C1=N.N/C=C/ON
product: C[C@H]1[SiH2][C@]1(N)[C@H](C=N)ON
barrier: 67 ± 3 kJ/mol
reaction energy: -140 ± 3 kJ/mol

reactant: CC1[SiH2]C1=N.N/C=C/ON
product: C/C=C(\NN)[SiH2]O/C=C/N
barrier: 82 ± 9 kJ/mol
reaction energy: -373 ± 3 kJ/mol

reactant: CC1[SiH2]C1=N.N/C=C/ON
product: CC1=C(NC(N)CON)[SiH2]1
barrier: 116 ± 3 kJ/mol
reaction energy: -137 ± 3 kJ/mol

reactant: CC1[SiH2]C1=N.N/C=C/ON
product: C[C@H]1[SiH2][C@]1(N)N/C=C/ON
barrier: 150 ± 3 kJ/mol
reaction energy: -105 ± 3 kJ/mol

reactant: CC(C)=N/N=C/C=N
product: C=C(C)N/N=C/C=N
barrier: 271 ± 2 kJ/mol
reaction energy: 27 ± 2 kJ/mol

reactant: CC(C)=N/N=C/C=N
product: CC(C)=NN=C=CN
barrier: 294 ± 2 kJ/mol
reaction energy: 89 ± 2 kJ/mol

reactant: CC(C)=N/N=C/C=N
product: C#N.C=NN=C(C)C
barrier: 325 ± 9 kJ/mol
reaction energy: 60 ± 2 kJ/mol